Ring opening, calculated (gas phase, electronic energies; closed-shell steps only; machine-learned potential)

(barrier, reaction energy; kcal/mol)
O=C(S[SiH3])[C@H]1SC[C@H]2N[C@@H]21 | O=C(S[SiH3])C1[CH-][NH+]=CCS1 | 8.9 ± 0.7 | -35.9 ± 0.7
S=C1C=C(CCl)S1 | S=C=CC(=S)CCl | 9.7 ± 0.6 | -1.1 ± 0.5
C/C=C(\Cl)[C@H]1N=C[C@H]1F | C/C=C(Cl)/C=N\C=C\F | 30.2 ± 0.6 | -5.3 ± 0.6
C[C@]1(Cl)CN=C1[C@H](N)S | C=N/C(=C(\C)Cl)C(N)S | 36.1 ± 0.6 | 0.9 ± 0.6
NC1=NCCC(Cl)=C1 | C=N/C(N)=C\C(=C)Cl | 45.6 ± 0.6 | 31.9 ± 0.6
COC1(Br)OCC(C)=CS1 | CO/C(Br)=[O+]\C/C(C)=C\[S-] | 61.5 ± 2.2 | 60.6 ± 2.1